Calculated reactions, lowest barriers found (gas phase, electronic energies; relative to the pair in contact; products in contact; ±0.7 kcal/mol)

**CS(=O)CC(=O)F.O=[N+]=O**

| product | barrier (kcal/mol) | reaction energy (kcal/mol) |
|---|---|---|
| C/[S+]=C/C(=O)F.O=[N+]([O-])O | 47.0 | 4.2 |
| C=[S+]CC(=O)F.O=[N+]([O-])O | 49.8 | 1.8 |
| C[S+](/C=C(\O)F)O[N+](=O)[O-] | 65.0 | 9.7 |